Easiest reactions found, calculated (gas phase, no zero-point energy; closed-shell steps only; ±0.7 kcal/mol)

reactant: O=C1S[C@@]2([SiH3])ONC[C@@H]1O2
product: O=C1S[SiH2][C@H]2ONC[C@@H]1O2
barrier: 58.0 kcal/mol
reaction energy: -12.2 kcal/mol

reactant: O=C1S[C@@]2([SiH3])ONC[C@@H]1O2
product: O[C@]12S[C@]3([SiH3])O[C@H]1CN2O3
barrier: 72.0 kcal/mol
reaction energy: 28.5 kcal/mol

reactant: O=C1S[C@@]2([SiH3])ONC[C@@H]1O2
product: O=C1C=CNOC(O)([SiH3])S1
barrier: 84.2 kcal/mol
reaction energy: 9.6 kcal/mol

reactant: O=C1S[C@@]2([SiH3])ONC[C@@H]1O2
product: C=NOC1([SiH3])OCC(=O)S1
barrier: 109.2 kcal/mol
reaction energy: 7.4 kcal/mol